Calculated relative energies of isomers, kcal/mol (electronic energies, gas phase; best shapes found)

CC1(F)COSN1  0
CC(F)(CO)N=S  14 ± 2
OCC1(F)CN1S  22 ± 2

---

CCS(=O)(=O)Br  0
CS(=O)(=O)CBr  8 ± 1
C=S(=O)(O)CBr  53 ± 1
CS(=O)(O)=CBr  54 ± 1
CS1(=O)(Br)CO1  63 ± 1

---

NC1=C=CCC1(Cl)Cl  0
NC(C1=CC1)=C(Cl)Cl  0
NC(=C1C=C1)C(Cl)Cl  11 ± 1
[CH2-]C1=C[NH2+]C1=C(Cl)Cl  37 ± 1

---

CC(=O)C(S)(S)CN  0
C[C@]1(O)S[C@@]1(S)CN  4 ± 1
C[C@]1(O)S[C@]1(S)CN  6 ± 1

---

CC(CC=[OH+])B(O)O  0
OB(O)C1CC[OH+]C1  1 ± 1
C=C(CC[OH2+])B(O)O  5 ± 1
C[C+](CO)CB(O)O  11 ± 1
C[C+](CCO)B(O)O  25 ± 1
C=C(C)B(O)[OH+]CO  25 ± 1

---

CCC1=CC(Cl)C(=O)C1  0
CCC1=CC(Cl)OC=C1  11 ± 1
CC/C(C=C=O)=C/CCl  21 ± 1
CCC(/C=C\Cl)=C/C=O  21 ± 1
CCC1=C[C@H](Cl)[C@@H]2O[C@H]12  28 ± 1
CCC1=C[C@H](Cl)[C@H]1C=O  28 ± 1
CCC(=C=CCl)/C=C\O  39 ± 1